Calculated reactions, lowest barriers found (gas phase, no zero-point energy; products apart; ±0.6 kcal/mol)

From C[C@H]([C@@H](C)O)[C@@H](N)Cl
  C[C@@H](O)[C@@H](C)C=N.Cl   barrier 31 kcal/mol   ΔE 14 kcal/mol
  C=C[C@@H](C)[C@@H](N)Cl.O   barrier 70 kcal/mol   ΔE 15 kcal/mol
  C/C=C(\C)C(N)Cl.O   barrier 72 kcal/mol   ΔE 16 kcal/mol
  CC=O.CCC(N)Cl   barrier 90 kcal/mol   ΔE 12 kcal/mol
  C.C/C(C=O)=C\N.Cl   barrier 92 kcal/mol   ΔE 20 kcal/mol
  C.C[C@H](C=O)[C@@H](N)Cl   barrier 94 kcal/mol   ΔE 11 kcal/mol


From CC[C@H](SC)[C@@](C)(N)O
  CCC(SC)C(C)=O.N   barrier 40 kcal/mol   ΔE 7 kcal/mol
  CCC(SC)C(C)=N.O   barrier 56 kcal/mol   ΔE 11 kcal/mol


From CNC(C=C(C)C)COC
  C=C(C)/C=C/COC.CN   barrier 51 kcal/mol   ΔE 16 kcal/mol
  COC[C@H]1[C@H](C(C)C)N1C   barrier 80 kcal/mol   ΔE 10 kcal/mol